Computed reactions, easiest found (electronic energies, gas phase; products apart; closed-shell steps only; ±3 kJ/mol)

**CC(=C=CNC=O)CN**

| product | barrier (kJ/mol) | reaction energy (kJ/mol) | kind |
|---|---|---|---|
| C/C(=C\C=N\C=O)CN | 266 | -32 | [1,3] hydrogen shift |
| C/C(CN)=C1\CN=CO1 | 321 | -44 |  |
| C#CC(=C)CN.NC=O | 327 | +88 |  |
| C.NCC#C/C=N/C=O | 393 | +128 | loss of methane |